Lowest calculated barriers found (gas phase, no zero-point energy; products apart, ions in contact; closed-shell steps only; machine-learned potential)

Reactions of CC[C@@](N)(Br)[C@@H]1C[C@H](Br)S1
  CCC(=[NH2+])[C@@H]1C[C@H](Br)S1.[Br-]   activation energy 14.9 ± 0.7 kcal/mol; ΔE = 6.5 ± 0.8 kcal/mol  (dissociation)

---

Reactions of C=C1NOC1(C)CNO
  C=NO.CC1=C(C)ON1   activation energy 45.0 ± 0.6 kcal/mol; ΔE = 13.3 ± 0.6 kcal/mol
  C[C@@]12CNO[C@]1(C)NO2   activation energy 52.2 ± 0.6 kcal/mol; ΔE = -21.8 ± 0.6 kcal/mol
  C=C1NOC1(C)C=N.O   activation energy 61.5 ± 0.6 kcal/mol; ΔE = -23.8 ± 0.6 kcal/mol  (loss of water)
  C[C@@]1(CNO)ON2C[C@@H]21   activation energy 65.1 ± 0.7 kcal/mol; ΔE = 10.9 ± 0.6 kcal/mol
  C[C@@]1(CNO)ON2C[C@H]21   activation energy 66.3 ± 0.7 kcal/mol; ΔE = 10.2 ± 0.6 kcal/mol
  C#CC(C)(CNO)ON   activation energy 85.3 ± 0.7 kcal/mol; ΔE = 12.9 ± 0.6 kcal/mol

---

Reactions of NC(C#CCO)CBr
  NC1C/C1=C(\Br)CO   activation energy 63.6 ± 0.6 kcal/mol; ΔE = 3.1 ± 0.6 kcal/mol
  C=C=C=C(N)CBr.O   activation energy 74.2 ± 0.6 kcal/mol; ΔE = 10.0 ± 0.6 kcal/mol  (loss of water)
  CBr.N=CC#CCO   activation energy 75.2 ± 2.1 kcal/mol; ΔE = 20.1 ± 0.6 kcal/mol  (loss of bromomethane)
  NC(/C=C1\CO1)CBr   activation energy 81.3 ± 0.6 kcal/mol; ΔE = 4.1 ± 0.6 kcal/mol
  C#CCO.N=CCBr   activation energy 81.6 ± 0.6 kcal/mol; ΔE = 22.8 ± 0.6 kcal/mol
  C#CC(N)CBr.C=O   activation energy 89.0 ± 0.6 kcal/mol; ΔE = 21.8 ± 0.6 kcal/mol  (loss of formaldehyde)

---

Reactions of C[C@@H](N)S[C@@H](CN)CBr
  C=CN.NCC(S)CBr   activation energy 47.6 ± 0.6 kcal/mol; ΔE = 21.1 ± 0.6 kcal/mol
  C=C(CBr)SC(C)N.N   activation energy 64.7 ± 0.6 kcal/mol; ΔE = 13.7 ± 0.6 kcal/mol  (loss of ammonia)
  CC(N)S.N/C=C\CBr   activation energy 75.6 ± 2.1 kcal/mol; ΔE = 15.7 ± 0.6 kcal/mol

---

Reactions of C=C1C=CNC1
  N=CC=C1CC1   activation energy 63.6 ± 0.5 kcal/mol; ΔE = 26.5 ± 0.4 kcal/mol  ([1,5] shift of a group)
  C=C1[CH-][NH+]=CC1   activation energy 64.7 ± 0.6 kcal/mol; ΔE = 28.8 ± 0.4 kcal/mol  (hydrogen shift)
  C=C1C[C]NC1   activation energy 64.7 ± 0.4 kcal/mol; ΔE = 32.5 ± 0.4 kcal/mol  ([1,2] hydrogen shift)
  Cc1cc[nH]c1   activation energy 73.2 ± 0.4 kcal/mol; ΔE = -22.0 ± 0.4 kcal/mol  ([1,3] hydrogen shift)
  CC1=CC=NC1   activation energy 80.9 ± 0.5 kcal/mol; ΔE = -9.1 ± 0.4 kcal/mol  ([1,5] hydrogen shift)

---

Reactions of C=C(C)C(=C)C(Br)OCC
  CCOC(Br)C1=C(C)CC1   activation energy 42.8 ± 0.7 kcal/mol; ΔE = 5.4 ± 0.7 kcal/mol  (ring closure (ring of 4))
  CC(C)=C1C[C@@H](C)O[C@@H]1Br   activation energy 67.4 ± 2.1 kcal/mol; ΔE = -22.5 ± 0.7 kcal/mol
  C=C(C)[C@@]1(C)CCO[C@H]1Br   activation energy 73.7 ± 2.1 kcal/mol; ΔE = -15.2 ± 0.7 kcal/mol
  C=C1[C@@H](Br)O[C@H](C)C1(C)C   activation energy 92.2 ± 0.7 kcal/mol; ΔE = -19.7 ± 0.7 kcal/mol